Calculated reactions (gas phase, no zero-point energy; relative to separate molecules; closed-shell steps only)

{"reactant": "CCO.N#CCCCCl", "reactions_kcal_mol": [{"product": "CCOC(=N)CCCCl", "barrier": 53.5, "error": 0.6, "type": "addition"}, {"product": "N=C(CCO)CCCCl", "barrier": 94.9, "error": 0.7, "type": "addition"}]}

{"reactant": "COC(Cl)CCCl", "reactions_kcal_mol": [{"product": "CO/C=C\\CCl.Cl", "barrier": 41.5, "error": 0.5, "type": "loss of hydrogen chloride"}, {"product": "CO[C@@H]1C[C@@H]1Cl.Cl", "barrier": 61.4, "error": 0.5, "type": "loss of hydrogen chloride"}, {"product": "C=CC(Cl)OC.Cl", "barrier": 65.5, "error": 0.5, "type": "loss of hydrogen chloride"}, {"product": "CCl.O=CCCCl", "barrier": 77.5, "error": 0.5, "type": "loss of chloromethane"}, {"product": "Cl.ClC1CCCO1", "barrier": 79.7, "error": 0.5, "type": "loss of hydrogen chloride"}]}

{"reactant": "ClCCC1CC1", "reactions_kcal_mol": [{"product": "C=CC1CC1.Cl", "barrier": 61.1, "error": 0.4, "type": "loss of hydrogen chloride"}, {"product": "C=C(C)CCCl", "barrier": 70.3, "error": 2.0}, {"product": "C/C=C/CCCl", "barrier": 72.2, "error": 2.1}, {"product": "CC/C=C\\CCl", "barrier": 80.4, "error": 2.0}]}